Computed barriers for different R in [R]COC(=O)OC with nitrone (electronic energies, gas phase; relative to separate molecules; closed-shell steps only; lowest routes found; machine-learned potential, ±0.9 kcal/mol)

R = formyl: C=[N+](C)[O-].COC(=O)OCC=O → CON(C)COC(=O)OCC=O

| R | barrier (kcal/mol) | reaction energy (kcal/mol) |
|---|---|---|
| carboxy | 61.8 | -14.0 |
| fluoro | 62.1 | -14.2 |
| formyl | 66.8 | -15.4 |
| acetoxy | 61.6 | -14.9 |
| dimethylamino | 66.4 | -11.4 |